Loss of methanol, calculated reaction energy (electronic energies, gas phase; products apart; closed-shell steps only; ±0.6 kcal/mol)

reaction energy in kcal/mol
- COC(C)C/C(C)=C/N → C=CC/C(C)=C/N.CO: 19.1
- COC(C)C/C(C)=C/N → C/C=C\C(C)=C\N.CO: 16.0
- COC(C)(CO)CS → C/C(=C/S)CO.CO: 17.1
- COC(/C=C(/C)O)=C(\C)O → CC(=O)C=C=C(C)O.CO: 25.4
- CO[C@@H]1CSSC[C@]1(C)O → CC1(O)C=CSSC1.CO: 19.5
- COC(O)(C#CO)CO → CO.O=C=C=C(O)CO: -5.9
- COC[C@@H](O)[C@H](C)CCl → C=C(O)C(C)CCl.CO: 12.9
- COC/C=C(\NO)OC → C=C/C(=N/O)OC.CO: 1.2
- C=C/C=C(\Cl)C(C)(O)CO → C=C/C=C(\Cl)C(C)=O.CO: 15.4
- COCCC(N)=O → C=CC(N)=O.CO: 18.2
- COC1CC(=S)C(C)=C1C → CC1=C(C)C(=S)C=C1.CO: 21.4
- COC(O)(C#CO)CO → CO.O=C(C#CO)CO: 9.8